Calculated reactions, lowest barriers found (gas phase, electronic energies; reactants and products apart; closed-shell steps only; ±0.8 kcal/mol)

{
  "reactant": "NCC(O)/C=C/C=O",
  "reactions_kcal_mol": [
    {
      "product": "NC[C@H]1O[C@@H]1/C=C\\O",
      "barrier": 52,
      "reaction_energy": 17
    },
    {
      "product": "N[C@H]1[C@@H](O)[C@@H]1/C=C\\O",
      "barrier": 57,
      "reaction_energy": 17
    },
    {
      "product": "O=CC[C@H]1NC[C@H]1O",
      "barrier": 68,
      "reaction_energy": 11
    },
    {
      "product": "C=CC=O.NCC=O",
      "barrier": 93,
      "reaction_energy": 17
    }
  ]
}
{
  "reactant": "C=C=NC(N)S.S=CC1=NCC1",
  "reactions_kcal_mol": [
    {
      "product": "C=C(/N=C(\\N)S)SCC1=NCC1",
      "barrier": 19,
      "reaction_energy": -46,
      "type": "addition"
    }
  ]
}
{
  "reactant": "O=COC1CC1.ONC(S)PCl",
  "reactions_kcal_mol": [
    {
      "product": "O=CSC(NO)PCl.OC1CC1",
      "barrier": 42,
      "reaction_energy": 8
    },
    {
      "product": "ON[C@H](S)P(Cl)[C@H](O)OC1CC1",
      "barrier": 44,
      "reaction_energy": -3,
      "type": "addition"
    },
    {
      "product": "O[C@H](OC1CC1)N(O)[C@@H](S)PCl",
      "barrier": 44,
      "reaction_energy": -2,
      "type": "addition"
    },
    {
      "product": "O=CONC(S)PCl.OC1CC1",
      "barrier": 45,
      "reaction_energy": 1
    },
    {
      "product": "ONC(S)P(Cl)OCOC1CC1",
      "barrier": 47,
      "reaction_energy": -15,
      "type": "addition"
    },
    {
      "product": "ON[C@H](S)P(Cl)[C@@H](O)OC1CC1",
      "barrier": 52,
      "reaction_energy": -3,
      "type": "addition"
    }
  ]
}
{
  "reactant": "CC[C@](C)(SN)[C@](O)(Br)CF",
  "reactions_kcal_mol": [
    {
      "product": "Br.CCC(C)(SN)/C(O)=C/F",
      "barrier": 29,
      "reaction_energy": 19,
      "type": "loss of hydrogen bromide"
    },
    {
      "product": "Br.CCC(C)(SN)C(=O)CF",
      "barrier": 32,
      "reaction_energy": 10,
      "type": "loss of hydrogen bromide"
    },
    {
      "product": "Br.CCC(C)(SN)/C(O)=C\\F",
      "barrier": 42,
      "reaction_energy": 23,
      "type": "loss of hydrogen bromide"
    },
    {
      "product": "CCC(C)(SN)/C(Br)=C\\F.O",
      "barrier": 87,
      "reaction_energy": 18,
      "type": "loss of water"
    }
  ]
}